Substituent effects on [R]CC#N with cyclopentadiene (addition), calculated (electronic energies, gas phase; relative to separate molecules; lowest routes found; from a machine-learned potential, ±0.7 kcal/mol)

R = methylthio: C1=CCC=C1.CSCC#N → CSC=C=NC1CC=CC1

| R | barrier (kcal/mol) | reaction energy (kcal/mol) |
|---|---|---|
| vinyl | 43 | +6 |
| methylthio | 44 | +8 |
| mercapto | 44 | +7 |
| fluoromethyl | 46 | +9 |
| acetoxy | 47 | +12 |
| isopropenyl | 48 | +6 |
| methoxymethyl | 48 | +11 |
| H | 48 | +12 |
| 2-hydroxyethyl | 49 | +11 |